Addition: 25 computed examples (gas phase, electronic energies; relative to separate molecules; closed-shell steps only; from a machine-learned potential)

(barrier, reaction energy; eV)
C=C1COCN1.C=CSCS → SCSCCCC1=NCOC1: 0.94 ± 0.03, -1.53 ± 0.03
N/N=C\C(N)=O.O=C1C[C@@H]2S[C@H]12 → N=N[C@@H](C(N)=O)[C@]1(O)C[C@@H]2S[C@@H]21: 1.72 ± 0.04, -0.46 ± 0.04
C[C@@H]1O[C@H](O)S1.N=CC#CSN → C[C@@H]1O[C@H](O/C(C=N)=C/SN)S1: 2.04 ± 0.04, -1.17 ± 0.04
CC(N)C#CBr.CC1=NBON1 → CC1=NOBN1/C(=C/Br)C(C)N: 1.46 ± 0.04, -2.46 ± 0.04
CC1(F)NCN1.CP/C=C/CO → CPC[C@@H](CO)N1CN[C@@]1(C)F: 2.32 ± 0.04, -0.87 ± 0.04
C#CC(S)BN.NBC(O)O → NB[C@@H](O)O/C=C/[C@@H](S)BN: 2.34 ± 0.03, -1.20 ± 0.03
C#CC(C)N=N.CC/C=C/CF → C#C[C@@H](C)NN[C@H](/C=C/C)CF: 1.41 ± 0.04, -0.61 ± 0.04
C=NC(C)(C)N.O=C[SiH]1CC1 → CN(C(C)(C)N)[Si]1(C=O)CC1: 1.83 ± 0.03, -1.78 ± 0.03
N#CSC1=CC1.N/C=C(\Cl)CN → N#CSC1(C(Cl)(C=N)CN)CC1: 0.76 ± 0.04, -2.12 ± 0.04
C=C1CCC1P.FC1=CC(F)P1 → F[C@@H]1P[C@H](F)[C@H]1CC1=CC[C@@H]1P: 1.67 ± 0.04, -1.10 ± 0.04
C/C(O)=C(/P)Br.OC(=S)/C=C/S → CC(=O)[C@@](P)(Br)[C@@H](S)CC(O)=S: 1.27 ± 0.04, -1.09 ± 0.04
C[SiH2]C#CF.O[SiH]1CC1 → C[SiH2]/C(=C\F)[Si]1(O)CC1: 1.33 ± 0.03, -2.53 ± 0.03
NC1C2=C1[SiH2]2.NCC(F)=C=O → N/C=C(\F)C(=O)[C@@]12[SiH2][C@H]1[C@H]2N: 0.42 ± 0.03, -3.67 ± 0.03
C[C@@H]1SN[C@H]1O.S=NC1=C2CC21 → C[C@@H]1SN[C@H]1OS/N=C1\[C@H]2C[C@@H]12: 0.13 ± 0.09, -2.30 ± 0.09
C#CCC1CS1.O=C=C(S)NO → C=C(CC1CS1)C(=O)C(=S)NO: 0.91 ± 0.04, -2.86 ± 0.04
NC(=O)N1N=CS1.O=CC1CC1=O → O=C1C[C@@H]1[C@H](O)NC(=O)N1N=CS1: 1.84 ± 0.04, -0.57 ± 0.04
O=C1CC2CN12.O=CC1=CCO1 → O=C1C[C@@H]2[C@@H]([C@H]3CO/C3=C/O)N12: 2.28 ± 0.04, -0.92 ± 0.04
CC/N=C/CO.CC1=C(C)P1 → CCN[C@@H](CO)[C@]1(C)P=C1C: 1.13 ± 0.03, -0.93 ± 0.03
CCO/C=C/N.O=C1C2OP12 → CCO/C=C/N[C@@]1(O)[C@@H]2OP21: 1.25 ± 0.03, -0.52 ± 0.03
C#CCC1CS1.O=C=C(S)NO → C=C(CC1CS1)ONC(S)=C=O: 2.21 ± 0.04, -1.34 ± 0.04
C=C=C(O)CS.ON1CCC1=S → C=C(SC1CCN1O)C(=O)CS: 1.05 ± 0.04, -1.42 ± 0.04
C#CC(S)BN.NBC(O)O → NB[C@@H](S)/[C-]=C\NB[C@H](O)[OH2+]: 2.91 ± 0.03, 2.23 ± 0.03
NC1(F)OC1=O.O=C/C=C1/CS1 → N[C@@]1(F)O[C@]1(O)[C@@H](C=O)C1=CS1: 1.94 ± 0.04, 0.52 ± 0.04
C=NC1=NC1.COC(N)C#N → C/N=C1/CN1COC(N)C#N: 2.23 ± 0.09, -0.91 ± 0.03
C#CC1CC=N1.CN(F)C(N)=O → CN(F)C(=N)O/C=C/C1CC=N1: 2.32 ± 0.04, -0.49 ± 0.04